Easiest reactions found, calculated (gas phase, electronic energies; reactants and products apart; closed-shell steps only)

CC(=O)[C@@H]1C[C@@H](C)C1=N
  C/C(O)=C/CC(C)C#N   barrier 1.63 ± 0.03 eV, ΔE -0.47 ± 0.03 eV
  CC(=O)C1=C(N)C(C)C1   barrier 3.16 ± 0.03 eV, ΔE -0.20 ± 0.03 eV  ([1,3] hydrogen shift)
  CC(=O)CCC(C)C#N   barrier 3.17 ± 0.03 eV, ΔE -0.96 ± 0.03 eV
  CC(=O)C1CC(C)=C1N   barrier 3.38 ± 0.03 eV, ΔE 0.12 ± 0.03 eV
  CCCC(C#N)C(C)=O   barrier 3.64 ± 0.03 eV, ΔE -0.78 ± 0.03 eV

CCO[SiH2]SC
  C=C.CS[SiH2]O   barrier 2.95 ± 0.02 eV, ΔE 0.69 ± 0.02 eV  (loss of ethylene)
  C=S.CCO[SiH3]   barrier 3.05 ± 0.02 eV, ΔE 2.28 ± 0.02 eV
  CC=O.CS[SiH3]   barrier 3.13 ± 0.02 eV, ΔE 1.96 ± 0.02 eV  (loss of acetaldehyde)
  CC[S+](C)[SiH2][O-]   barrier 3.24 ± 0.02 eV, ΔE 1.12 ± 0.02 eV  ([1,3] shift of a group)
  CCO[SiH]1CS1.[H][H]   barrier 3.33 ± 0.02 eV, ΔE 1.42 ± 0.02 eV  (loss of hydrogen)
  C.CCO[SiH]=S   barrier 3.43 ± 0.09 eV, ΔE 0.18 ± 0.02 eV  (loss of methane)
  CC.CS[SiH]=O   barrier 3.66 ± 0.02 eV, ΔE 0.79 ± 0.02 eV  (loss of ethane)

CC1=C[C@@H]2CC[C@H]1[C@@H]2C
  C=C.CC1=CC(C)C=C1   barrier 2.15 ± 0.02 eV, ΔE 1.30 ± 0.02 eV  (retro-[4+2] cycloaddition)
  C[C@H]1[C@H]2CC[C@@H]3[C@H]2C[C@H]13   barrier 3.23 ± 0.09 eV, ΔE 0.38 ± 0.02 eV
  C=C[C@H]1CC(C)=C[C@@H]1C   barrier 3.27 ± 0.02 eV, ΔE 0.31 ± 0.02 eV
  C=C[C@H]1[C@H](C)C=C[C@@H]1C   barrier 3.27 ± 0.02 eV, ΔE 0.39 ± 0.02 eV
  C=C[C@@H]1CCC=C[C@H]1C   barrier 3.40 ± 0.02 eV, ΔE 0.29 ± 0.02 eV

C=CN(CS)C[SiH2]C
  C/C=[N+](\C[S-])C[SiH2]C   barrier 1.03 ± 0.02 eV, ΔE 0.54 ± 0.02 eV  ([1,5] hydrogen shift)
  C=C[NH+](C[S-])C[SiH2]C   barrier 1.53 ± 0.02 eV, ΔE 1.11 ± 0.02 eV  ([1,3] hydrogen shift)
  C/C=[N+](/C[S-])C[SiH2]C   barrier 1.70 ± 0.02 eV, ΔE 0.58 ± 0.02 eV  ([1,5] hydrogen shift)
  C=CN(C)CS[SiH2]C   barrier 2.61 ± 0.02 eV, ΔE -0.80 ± 0.02 eV

CP[C@@H]1CCB[C@@]1(C)CN
  BCCC(PC)C(=C)CN   barrier 0.92 ± 0.03 eV, ΔE 0.78 ± 0.03 eV
  CN.CPC1=C(C)BCC1   barrier 2.74 ± 0.03 eV, ΔE 0.52 ± 0.03 eV  (loss of methylamine)
  C=C(PC)C(C)(BC)CN   barrier 3.77 ± 0.03 eV, ΔE 0.58 ± 0.03 eV

CCNC#CCC(C)C
  C=C.CC(C)CC=C=N   barrier 2.15 ± 0.03 eV, ΔE 0.42 ± 0.03 eV  (loss of ethylene)
  C=C=CNCC.C=CC   barrier 2.68 ± 0.03 eV, ΔE 1.04 ± 0.03 eV  (loss of propene)
  CCNC#CC(C)CC   barrier 5.57 ± 0.03 eV, ΔE 0.03 ± 0.03 eV

CC/C=C(/C)C(=N)CO
  C/C=C/C(C)=C(\N)CO   barrier 1.37 ± 0.03 eV, ΔE -0.05 ± 0.03 eV  ([1,5] hydrogen shift)
  C/C(=C(/N)CO)C1CC1   barrier 2.49 ± 0.09 eV, ΔE 0.46 ± 0.03 eV
  C=C/C(C)=C(/CO)NC   barrier 3.17 ± 0.03 eV, ΔE 0.44 ± 0.03 eV  ([1,5] shift of a group)
  CC/C=C(C)\C(N)=C/O   barrier 3.55 ± 0.03 eV, ΔE 0.19 ± 0.03 eV  ([1,3] hydrogen shift)
  C/C=C/C(C)=C=N.CO   barrier 3.69 ± 0.03 eV, ΔE 1.31 ± 0.03 eV  (loss of methanol)

C=NC/N=C\Cl.ON1CPSC1
  C=NC/N=C\ON1CPSC1.Cl   barrier 1.29 ± 0.04 eV, ΔE -0.01 ± 0.04 eV

C=CC(SC)C(=O)OC
  C/C=C/C(=O)OC.C=S   barrier 1.79 ± 0.03 eV, ΔE 0.93 ± 0.03 eV
  C=C/C(SC)=C(\O)OC   barrier 3.05 ± 0.03 eV, ΔE 0.97 ± 0.03 eV  ([1,3] hydrogen shift)

CSC(C)(CS)NCN
  C=NC(C)(CS)SC.N   barrier 2.21 ± 0.03 eV, ΔE 0.66 ± 0.03 eV  (loss of ammonia)
  CC(=N)CS.CSCN   barrier 2.80 ± 0.03 eV, ΔE 0.57 ± 0.03 eV
  C=S.CSC(C)NCN   barrier 3.23 ± 0.03 eV, ΔE 1.26 ± 0.03 eV
  CSSC[C-](C)[NH2+]CN   barrier 3.31 ± 0.09 eV, ΔE 2.12 ± 0.03 eV

C/C=C(\C)N(C)SC
  C=S.CC/C(C)=N/C   barrier 1.59 ± 0.02 eV, ΔE 0.49 ± 0.02 eV
  [CH2-]/C(=C\C)[NH+](C)SC   barrier 3.07 ± 0.02 eV, ΔE 2.56 ± 0.03 eV  ([1,3] hydrogen shift)

BrC1CC12CC2
  C=CC1(Br)CC1   barrier 2.21 ± 0.09 eV, ΔE -0.59 ± 0.02 eV
  C=C1CCC1Br   barrier 2.47 ± 0.09 eV, ΔE -0.72 ± 0.02 eV
  Br[C@@]12CC[C@@H]1C2   barrier 3.10 ± 0.02 eV, ΔE -0.38 ± 0.02 eV
  Br.C1=CC12CC2   barrier 3.12 ± 0.02 eV, ΔE 2.05 ± 0.02 eV  (loss of hydrogen bromide)
  BrCCC1=CC1   barrier 3.21 ± 0.09 eV, ΔE 0.39 ± 0.02 eV
  CCC1=CC1Br   barrier 4.22 ± 0.02 eV, ΔE 0.12 ± 0.02 eV